Computed reactions, easiest found (gas phase, no zero-point energy; products apart; closed-shell steps only; from a machine-learned potential)

Reactant: FC[C@@H]1[C@@H]2C(=S)N12
Product: FC/C=C/N=C=S
Reaction energy: -2.11 ± 0.02 eV
Barrier: 0.87 ± 0.02 eV

Reactant: FC[C@@H]1[C@@H]2C(=S)N12
Product: FC/C=N/C=C=S
Reaction energy: -0.94 ± 0.02 eV
Barrier: 1.59 ± 0.02 eV

Reactant: FC[C@@H]1[C@@H]2C(=S)N12
Product: FCC1=NC1C=S
Reaction energy: -0.40 ± 0.02 eV
Barrier: 2.39 ± 0.02 eV

Reactant: C=C(N1CCONO1)[SiH](C)C
Product: C/C(=N/CCON=O)[SiH](C)C
Reaction energy: -1.85 ± 0.03 eV
Barrier: 0.91 ± 0.03 eV

Reactant: C=C(N1CCONO1)[SiH](C)C
Product: C=C=NCCONO[SiH](C)C
Reaction energy: -1.63 ± 0.03 eV
Barrier: 2.05 ± 0.03 eV

Reactant: C=C(N1CCONO1)[SiH](C)C
Product: C=CONO/N=C(\C)[SiH](C)C
Reaction energy: 0.03 ± 0.03 eV
Barrier: 2.93 ± 0.03 eV

Reactant: CCCC/C(O)=C\O
Product: CCCCC(=O)CO
Reaction energy: -0.64 ± 0.01 eV
Barrier: 2.47 ± 0.01 eV

Reactant: CCCC/C(O)=C\O
Product: C=C(O)C=O.CCC
Reaction energy: 0.19 ± 0.01 eV
Barrier: 2.94 ± 0.02 eV

Reactant: CCCC/C(O)=C\O
Product: CCCC=C=CO.O
Reaction energy: 1.11 ± 0.01 eV
Barrier: 3.60 ± 0.01 eV

Reactant: CCCC/C(O)=C\O
Product: CCCC.O=C=CO
Reaction energy: 1.23 ± 0.01 eV
Barrier: 3.96 ± 0.01 eV